Computed reactions and barriers (gas phase, no zero-point energy; products apart, ions in contact)

reactant: C=C(C)/C(=C(\C)[SH:3])[CH:2](C)[CH:1]=C
product: C=C(C)/C(C(C)=[S:3])=[CH:2]\C.C=[CH2:1]
bonds: broken C1–C2, S3–H4; formed C1–H4
barrier: 46 ± 2 kcal/mol
reaction energy: 19 ± 1 kcal/mol

reactant: C=CC(C)/[C:1](C(=C)C)=C(/C)[SH:2]
product: C=C[C@H](C)[C@@H:1](C(=C)C)C(C)=[S:2]
bonds: broken S2–H3; formed C1–H3
barrier: 51 ± 1 kcal/mol
reaction energy: -2 ± 1 kcal/mol

reactant: C=C(C)/C(=C(\C)[SH:3])C(C)[CH:2]=[CH2:1]
product: C=C(C)C1=C(C)[S:3][CH2:1][CH2:2]C1C
bonds: broken S3–H4; formed C1–S3, C2–H4
barrier: 62 ± 1 kcal/mol
reaction energy: -23 ± 1 kcal/mol

---

reactant: CC(C)(N)C(=[C:1]=O)[CH2:2][Br:3]
product: CC(C)(N)C([C:1](=O)[Br:3])=[CH2:2]
bonds: broken C2–Br3; formed C1–Br3
barrier: 29 ± 1 kcal/mol
reaction energy: -9 ± 1 kcal/mol

reactant: C[C:1](C)(C(CBr)=[C:3]=O)[NH2:2]
product: C[C:1](C)=C(CBr)[C:3](=O)[NH2:2]
bonds: broken C1–N2; formed N2–C3
barrier: 33 ± 1 kcal/mol
reaction energy: -22 ± 1 kcal/mol

reactant: C[C:1](C)(N)[C:2](=C=O)[CH2:3][Br:4]
product: C[C:1](C)=[NH2+].O=C=[C:2]=[CH2:3].[Br-:4]
bonds: broken C1–C2, C3–Br4
barrier: 36 ± 1 kcal/mol
reaction energy: 32 ± 1 kcal/mol

reactant: C[C:1](N)(C(CBr)=[C:3]=O)[CH3:2]
product: C/[C:1](N)=C(/CBr)[C:3](=O)[CH3:2]
bonds: broken C1–C2; formed C2–C3
barrier: 56 ± 1 kcal/mol
reaction energy: -17 ± 1 kcal/mol

reactant: CC(C)([NH2:1])[C:2](CBr)=[C:3]=O
product: CC1(C)[NH:1][C:3](=O)[CH:2]1CBr
bonds: broken N1–H4; formed N1–C3, C2–H4
barrier: 62 ± 1 kcal/mol
reaction energy: -18 ± 1 kcal/mol